Loss of ammonia, calculated (electronic energies, gas phase; products apart; closed-shell steps only; from a machine-learned potential, ±0.03 eV)

(barrier, reaction energy; eV)
CNC(C)(N)C=C(C)C → C/N=C(/C)C=C(C)C.N: 2.51, +0.28
CCC(C)C(N)=S → CC1CCC1=S.N: 4.11, +1.54
CNC(C)(N)C(=C=N)CCl → C/N=C(\C)C(=C=N)CCl.N: 2.55, +0.31
CCC#CC(N)(N)CC → C/C=C(\N)C#CCC.N: 3.11, +0.51
C[C@@H]1N[C@](C)(N)NO[C@H]1C → CC1=N[C@@H](C)[C@H](C)ON1.N: 2.83, +0.40
CNC(C)(N)C=C(C)C → CNC(C)=C=C(C)C.N: 3.08, +0.99
CC1[BH2-][NH+]1C#CN(C)N → CN=C=C=[N+]1[BH2-]C1C.N: 2.48, -0.08
NCC/C(CP)=N/CO → C=C/C(CP)=N/CO.N: 2.64, +0.60
COC(C)OC(=N)N → COC(C)OC#N.N: 3.02, +1.12
C=NC(C)(CCBr)N(C)N → C=NC(C)(CCBr)N=C.N: 3.19, -0.34